Calculated reactions (electronic energies, gas phase; ±0.02 eV)

CCC(=S)OCCF
- CCC(=O)SCCF: activation energy 2.18 eV  ([1,3] shift of a group)
- C=CF.CCC(=O)S: activation energy 2.22 eV
- C/C=C(/S)OCCF: activation energy 2.68 eV  ([1,3] hydrogen shift)
- C/C=C(\S)OCCF: activation energy 2.85 eV  ([1,3] hydrogen shift)
- C=COC(=S)CC.F: activation energy 2.93 eV  (loss of hydrogen fluoride)
- CCC=S.O=CCF: activation energy 3.23 eV